Partners for NCc1ccccc1: lowest computed barriers found (gas phase, no zero-point energy; relative to separate molecules; ±4 kJ/mol)

| partner | products | barrier (kJ/mol) | reaction energy (kJ/mol) |
|---|---|---|---|
| methylborane | CBC1C=C(CN)C=CC1 | 69 | +9 |
| 1,3-butadiene | C=C[C@H]1C[C@@H]2C=C[C@H]1C=C2CN | 146 | +14 |
| vinyl alcohol | NCC1=C[C@H]2C=C[C@@H]1[C@@H](O)C2 | 163 | -3 |
| N,N-dimethylvinylamine | C[C@H]([C@@H]1C=CC=C/C1=C/N)N(C)C | 168 | +4 |
| furan | NC[C@@]12C=C[C@@H](C=C1)[C@H]1C=CO[C@H]12 | 174 | +63 |
| pyrrole | NC[C@]12C=CC=C[C@H]1[C@@H]1C=C[C@H]2N1 | 183 | +123 |